Calculated relative energies of isomers, kJ/mol (electronic energies, gas phase; best shapes found)

O=C(O)[C@@H]1CPO[C@@H]1Cl  0
O=CC(CPCl)C(=O)O  19 ± 3
O=C(Cl)[C@@H]1CPO[C@@H]1O  37 ± 3
O=C(Cl)[C@@H]1CPO[C@H]1O  38 ± 3
O=C(O)C(CP)C(=O)Cl  50 ± 3
O=C(O)[C@@H]1CP[C@@]1(O)Cl  100 ± 3

N=C1CP2COC12  0
O=CP/C=C1\CN1  59 ± 2
PCO/C=C1C=N\1  200 ± 2
OC/P=C/C1=CN1  205 ± 2
C1=C(C2OCP2)N1  265 ± 2

C=C(C)C(=S)Cl  0
CC1=C(Cl)SC1  19 ± 2
C/C(Cl)=C1\CS1  45 ± 2
CC1=C(SCl)C1  157 ± 2

C#Cc1nnn(O)c1C  0
C#Cc1n[nH][n+]([O-])c1C  22 ± 3
C#CC1=NN=[N+]([O-])C1C  75 ± 3
C=C=c1nnn(O)c1=C  97 ± 3
C#CC1=NNN(O)C1=C  121 ± 3

N/C=C1\C(=O)C1Cl  0
N=C[C@@H]1C(=O)[C@H]1Cl  3 ± 2
N=CC1=C(O)C1Cl  39 ± 2

C=N/C=C(/C)C(N)=O  0
CC1(N)C=NCC1=O  15 ± 2
CC1(N)C=NC=C1O  59 ± 2
C[C@@]12N[C@@H]1NCC2=O  79 ± 2
C/C(N)=C\N=C/C=O  85 ± 2
C#[N+]C/C([O-])=C(\C)N  276 ± 9